Calculated reactions, lowest barriers found (gas phase, no zero-point energy; reactants and products apart; from a machine-learned potential, ±2 kJ/mol)

reactant: C=NCP(C)C.NO
product: CP(C)CNCON
reaction energy: -61 kJ/mol
barrier: 162 kJ/mol

reactant: C=NCP(C)C.NO
product: CP(C)C/N=C\NO.[H][H]
reaction energy: 39 kJ/mol
barrier: 302 kJ/mol